Lowest calculated barriers found (gas phase, electronic energies; ±0.6 kcal/mol)

{
 "reactant": "O=C=C1CCC(=O)CS1",
 "reactions_kcal_mol": [
  {
   "product": "C=C1CCC(=S)C(=O)O1",
   "barrier": 34.9,
   "reaction_energy": 3.1,
   "type": "[3,3] sigmatropic shift"
  },
  {
   "product": "O=C=C1CC=C(O)CS1",
   "barrier": 68.8,
   "reaction_energy": 10.0,
   "type": "[1,3] hydrogen shift"
  }
 ]
}